Computed reactions and their energies (gas phase, electronic energies; products apart; ±0.6 kcal/mol)

reactant: C[C@@H]1[C:1](=O)[C@@H:2]1[C@H:3](SN)[F:4]
product: CC([C:1](=O)[F:4])/[CH:2]=[CH:3]/SN
bonds: broken C1–C2, C3–F4; formed C1–F4
reaction energy: -38.2 kcal/mol

reactant: C[C@@H:1]1[C:2](=O)[C@@H:3]1[C@@H](F)SN
product: C/[CH:1]=[CH:3]\C(F)SN.[O+]#[C-:2]
bonds: broken C1–C2, C2–C3
reaction energy: -18.9 kcal/mol

reactant: C[C@@H]1C(=O)[C@@H]1[C@H:1](S[NH2:3])[F:2]
product: C[C@@H]1C(=O)[C@@H]1[CH:1]=S=[NH:3].[FH:2]
bonds: broken C1–F2, N3–H4; formed F2–H4
reaction energy: 27.7 kcal/mol

reactant: C[C@@H:1]1[C:2](=O)[C@@H:3]1[C@@H](F)SN
product: C/[C:1]([CH:2]=O)=[CH:3]\C(F)SN
bonds: broken C1–H4, C2–C3; formed C2–H4
reaction energy: -23.8 kcal/mol